Calculated reaction path (gas phase, electronic energies; from a machine-learned potential, ±3 kJ/mol)

C#C/C=C(\NC)OCC → C=C=C/C(=N/C)OCC ([1,5] hydrogen shift)

Reactant (Å):
C 3.141 -2.414 0.398
C 2.373 -1.588 -0.045
C 1.450 -0.629 -0.528
C 0.440 -0.202 0.275
N 0.293 -0.589 1.578
C -1.019 -0.591 2.200
O -0.515 0.673 -0.086
C -0.470 1.187 -1.415
C -1.679 2.070 -1.586
H 3.829 -3.129 0.773
H 1.583 -0.229 -1.518
H 0.898 -1.357 1.820
H -1.736 -1.228 1.675
H -0.906 -0.954 3.217
H -1.415 0.418 2.238
H 0.456 1.747 -1.551
H -0.481 0.355 -2.121
H -1.689 2.494 -2.589
H -1.663 2.884 -0.865
H -2.593 1.496 -1.443

Transition state (Å), 174 kJ/mol above it:
C 2.551 -2.161 0.853
C 2.381 -1.457 -0.205
C 1.490 -0.611 -0.764
C 0.442 -0.280 0.178
N 0.419 -0.818 1.357
C -0.752 -0.648 2.193
O -0.615 0.469 -0.197
C -0.557 1.143 -1.458
C -1.701 2.125 -1.484
H 3.366 -2.243 1.551
H 1.301 -0.542 -1.821
H 1.342 -1.934 1.269
H -1.645 -1.082 1.741
H -0.570 -1.129 3.150
H -0.947 0.411 2.364
H 0.405 1.644 -1.555
H -0.653 0.411 -2.262
H -1.710 2.654 -2.436
H -1.598 2.853 -0.682
H -2.650 1.609 -1.365

Product (Å), at 4 kJ/mol:
C 2.881 -2.664 0.465
C 2.031 -1.772 0.043
C 1.183 -0.873 -0.399
C 0.127 -0.295 0.459
N -0.003 -0.649 1.668
C -1.070 -0.021 2.428
O -0.722 0.626 -0.085
C -0.519 1.111 -1.412
C -1.593 2.139 -1.671
H 3.820 -2.368 0.910
H 1.269 -0.555 -1.427
H 2.656 -3.719 0.396
H -2.050 -0.307 2.039
H -0.998 -0.343 3.463
H -1.011 1.067 2.387
H 0.473 1.557 -1.496
H -0.596 0.289 -2.125
H -1.472 2.557 -2.669
H -1.529 2.946 -0.944
H -2.578 1.685 -1.600

Bond lengths, start to saddle to product (Å; atoms in order): N5–H12 1.01, 1.45, 4.26; C1–H12 2.86, 1.30, 1.08